Calculated barriers (electronic energies, gas phase; machine-learned potential, ±0.02 eV)

reactant: O=C1COC[NH:1]C1=[O:2]
product: O=C1COC[N:1]=C1[OH:2]
bonds: broken N1–H3; formed O2–H3
barrier: 1.96 eV

reactant: O=C1C[O:1][CH2:2][NH:3]C1=O
product: O=C(C[OH:1])C(=O)[N:3]=[CH2:2]
bonds: broken O1–C2, N3–H4; formed O1–H4
barrier: 2.97 eV

reactant: O=C1N[CH2:4][O:3][CH2:2]C1=[O:1]
product: O=C(N[CH:4]=[O:3])C([OH:1])=[CH2:2]
bonds: broken C2–O3, C4–H5; formed O1–H5
barrier: 3.10 eV

reactant: O=C1NCO[CH2:2]C1=[O:1]
product: O=C1NCO[CH:2]=C1[OH:1]
bonds: broken C2–H3; formed O1–H3
barrier: 3.17 eV

reactant: O=C1CO[CH2:1][NH:2][C:3]1=O
product: O=C(CO[CH:1]=[NH:2])[CH:3]=O
bonds: broken C1–H4, N2–C3; formed C3–H4
barrier: 3.36 eV

reactant: O=C1[C:2](=[O:1])COC[NH:3]1
product: O=C1[C:2]2([OH:1])COC[N:3]12
bonds: broken N3–H4; formed O1–H4, C2–N3
barrier: 3.70 eV